Computed reactions, easiest found (gas phase, no zero-point energy; relative to separate molecules; products apart, ions in contact; closed-shell steps only; from a machine-learned potential)

reactant: Br[C@@]12CN[C@@H](CCO1)C2
product: OCCC1CC(Br)=CN1
barrier: 308 ± 3 kJ/mol
reaction energy: 33 ± 3 kJ/mol

reactant: Br[C@@]12CN[C@@H](CCO1)C2
product: OCCC1C=C(Br)CN1
barrier: 336 ± 3 kJ/mol
reaction energy: 48 ± 3 kJ/mol

reactant: Br[C@@]12CN[C@@H](CCO1)C2
product: C=COC1(Br)C[CH-][NH2+]C1
barrier: 394 ± 3 kJ/mol
reaction energy: 315 ± 3 kJ/mol

reactant: Br[C@@]12CN[C@@H](CCO1)C2
product: C=NC1CC[OH+][C-](Br)C1
barrier: 396 ± 3 kJ/mol
reaction energy: 354 ± 3 kJ/mol

reactant: Br[C@@]12CN[C@@H](CCO1)C2
product: CCOC1(Br)CC=NC1
barrier: 431 ± 3 kJ/mol
reaction energy: 22 ± 3 kJ/mol

reactant: Br[C@@]12CN[C@@H](CCO1)C2
product: C=N[C@H]1CCO[C@H](Br)C1
barrier: 483 ± 3 kJ/mol
reaction energy: 24 ± 3 kJ/mol

reactant: CC(O)CCN=C=O
product: CC1CCNC(=O)O1
barrier: 250 ± 2 kJ/mol
reaction energy: -64 ± 2 kJ/mol

reactant: CC(O)CCN=C=O
product: C=CC(C)O.N#CO
barrier: 259 ± 2 kJ/mol
reaction energy: 180 ± 2 kJ/mol

reactant: CC(O)CCN=C=O
product: C=C(C)O.C=NC=O
barrier: 281 ± 2 kJ/mol
reaction energy: 167 ± 2 kJ/mol

reactant: CC(O)CCN=C=O
product: C=CCCN=C=O.O
barrier: 294 ± 2 kJ/mol
reaction energy: 62 ± 2 kJ/mol

reactant: CC(O)CCN=C=O
product: C/C=C/CN=C=O.O
barrier: 303 ± 2 kJ/mol
reaction energy: 59 ± 2 kJ/mol

reactant: CC(O)CCN=C=O
product: CC1(O)CCNC1=O
barrier: 344 ± 2 kJ/mol
reaction energy: -61 ± 2 kJ/mol

reactant: CC(O)CCN=C=O
product: C.O=C=NCCC=O
barrier: 377 ± 2 kJ/mol
reaction energy: 50 ± 2 kJ/mol

reactant: CC(O)CCN=C=O
product: CC=O.CCN=C=O
barrier: 388 ± 2 kJ/mol
reaction energy: 57 ± 2 kJ/mol

reactant: C=C(C)C(C)N(C)CCl
product: CC1N(CCl)CC1(C)C
barrier: 418 ± 3 kJ/mol
reaction energy: -10 ± 3 kJ/mol

reactant: C=C(C)C(C)N(C)CCl
product: C[C@@H]1CCN(CCl)[C@H]1C
barrier: 479 ± 3 kJ/mol
reaction energy: -77 ± 3 kJ/mol

reactant: C[C@@H]1[C@@]2(C=CCC2)[C@]1(C)F
product: C=C(F)C(C)C1=CCCC1
barrier: 219 ± 3 kJ/mol
reaction energy: -29 ± 3 kJ/mol

reactant: C[C@@H]1[C@@]2(C=CCC2)[C@]1(C)F
product: C[C@H](C1=CC=CC1)[C@@H](C)F
barrier: 253 ± 3 kJ/mol
reaction energy: -53 ± 3 kJ/mol

reactant: N=C(Cl)C(=C=NS)CF
product: N/C(Cl)=C(\C#[N+][S-])CF
barrier: 102 ± 3 kJ/mol
reaction energy: -29 ± 3 kJ/mol

reactant: N=C(Cl)C(=C=NS)CF
product: FCC1=C(Cl)N/C1=N\S
barrier: 119 ± 3 kJ/mol
reaction energy: 44 ± 3 kJ/mol

reactant: CC(O)P1NO1.CO/C=N\S
product: CO[C@@H](NS)N1OP1[C@@H](C)O
barrier: 147 ± 4 kJ/mol
reaction energy: -56 ± 3 kJ/mol

reactant: CC(O)P1NO1.CO/C=N\S
product: C=[O+]/C=N\S.CC(O)[P-]ON
barrier: 257 ± 9 kJ/mol
reaction energy: 215 ± 9 kJ/mol

reactant: OCC1=CCC=CP1
product: OC[C@@H]1P=C[C@@H]2C[C@@H]21
barrier: 194 ± 2 kJ/mol
reaction energy: 30 ± 2 kJ/mol

reactant: OCC1=CCC=CP1
product: OCC1=PC[C@@H]2C[C@H]12
barrier: 195 ± 2 kJ/mol
reaction energy: 19 ± 2 kJ/mol

reactant: OCC1=CCC=CP1
product: O/C=C1/PC[C@@H]2C[C@H]12
barrier: 300 ± 2 kJ/mol
reaction energy: 7 ± 2 kJ/mol

reactant: C=NC[C@@H]1PSC[Si@@]1(N)CO
product: C=NC.N[Si]1(CO)C=PSC1
barrier: 154 ± 3 kJ/mol
reaction energy: 71 ± 3 kJ/mol

reactant: C=NC[C@@H]1PSC[Si@@]1(N)CO
product: C=NC[C@H](PSC)[Si@]1(N)CO1
barrier: 287 ± 3 kJ/mol
reaction energy: 48 ± 3 kJ/mol

reactant: C=NC[C@@H]1PSC[Si@@]1(N)CO
product: N[Si@@]1(CO)CSP2CNC[C@H]21
barrier: 295 ± 3 kJ/mol
reaction energy: -72 ± 3 kJ/mol

reactant: C=NC[C@@H]1PSC[Si@@]1(N)CO
product: C=NC/C=P/SC[SiH](N)CO
barrier: 305 ± 3 kJ/mol
reaction energy: 129 ± 3 kJ/mol